Isomers, calculated energies in kJ/mol (gas phase, electronic energies; best shapes found; from a machine-learned potential, ±3 kJ/mol)

| isomer | energy |
|---|---|
| CNC(=O)CC(C)(C)C | 0 |
| C/N=C(/O)CC(C)(C)C | 56 |
| C[NH2+]/C([O-])=C/C(C)(C)C | 181 |

---

| isomer | energy |
|---|---|
| [N-]=[N+]=NCC(=O)NCS | 0 |
| N=N/N=C\C(=O)NCS | 63 |
| C=N/N=N\C(=O)NCS | 83 |

---

| isomer | energy |
|---|---|
| CC(N)(F)/C(C=O)=C/O | 0 |
| CC(N)(F)C(C=O)C=O | 35 |
| C[C@]1(F)N[C@H](O)/C1=C/O | 123 |

---

| isomer | energy |
|---|---|
| C=C(N)C(N)=C=S | 0 |
| N/C(C=C=[NH2+])=C\[S-] | 64 |
| NC1=CC1(N)C=S | 95 |